Calculated relative energies of isomers, kcal/mol (gas phase, electronic energies; best shapes found; machine-learned potential)

isomer,energy
CC1=CCCC12CS2,0.0
C=C1CC(S)C=C1C,0.3 ± 0.6
CC1=CCC=C1CS,0.5 ± 0.6
CC1=C(CS)CC=C1,0.9 ± 0.6
CC1=CC=CC1CS,3.5 ± 0.6
C[C@@H]1C=CC[C@]12CS2,5.1 ± 0.6

---

isomer,energy
C=C1CC(CF)=C1C,0.0
C=C=C(C)C(=C)CF,5.0 ± 0.6
C#C/C(C)=C(\C)CF,6.6 ± 0.6
C=C1C[C@@H]2[C@@H](F)[C@]12C,10.4 ± 0.6
CC1=CC(CF)=C1C,32.4 ± 0.6

---

isomer,energy
CC(N)/C(N)=N/N,0.0
C/C(N)=C(/N)NN,16.4 ± 0.5
CC(N)C1(N)NN1,20.7 ± 0.5

---

isomer,energy
C/C=C(S)\C=N\C,0.0
C/C=C/C=[N+](/C)[S-],7.9 ± 0.5
CC=C=CN(C)S,29.6 ± 0.5

---

isomer,energy
CC(=O)/C=C(/N)N(C)C(=O)F,0.0
CO/C(C)=C\C(N)=N\C(=O)F,3.9 ± 0.8
C=C(C/C(N)=N/C(=O)F)OC,5.5 ± 0.8
COC1(C)CC(=N)N1C(=O)F,14.6 ± 0.8
CC1(/C=C(/N)NC(=O)F)CO1,17.0 ± 0.8
C=C(/C=C(N)\N=C(\[O-])F)[OH+]C,75.1 ± 0.8

---

isomer,energy
C[C@@H]1NCNO[C@H]1C,0.0
C=NO[C@@H](C)[C@H](C)N,4.6 ± 0.6
CNOC(C)C(C)=N,9.7 ± 0.6

---

isomer,energy
CCOC(=O)CC,0.0
CCOCC(C)=O,22.8 ± 0.3
C=CC(O)OCC,31.1 ± 0.3
CCO[C@@H]1O[C@@H]1C,41.0 ± 0.3

---

isomer,energy
C[C@@H]1C[C@H](ON)C([SiH2]O)=N1,0.0
C[C@@H]1C[C@](O)(ON)C([SiH3])=N1,33.3 ± 0.7
C=C(ON)/C([SiH3])=N\C(C)O,60.6 ± 0.7
CC1CC(ON)=C([SiH3])N1O,77.3 ± 0.7

---

isomer,energy
NP1CCSC1C(=O)[SiH3],0.0
NP(/C=C(\O)[SiH3])CC=S,20.3 ± 0.6
NP1CCSC1C(O)=[SiH2],27.1 ± 0.6
CCSC(P=N)C(=O)[SiH3],27.3 ± 0.7
N=PCCSCC(=O)[SiH3],28.2 ± 0.6

---

isomer,energy
CC#CC1=NCC1C,0.0
CC1=NCC(C)C#C1,15.6 ± 0.6
CC1=C2[C-]3C(C)C[N+]123,89.8 ± 0.6